[1,5] hydrogen shift, calculated barrier (electronic energies, gas phase; closed-shell steps only; from a machine-learned potential)

barrier in eV
C/N=C(/C#CO)CO → CNC(=C=C=O)CO: 1.38 ± 0.02
C=C(F)/C(O)=C(\C)N=S → C=C(N=S)/C(O)=C(\C)F: 2.05 ± 0.09
C1=CN=CCN=1 → c1cnccn1: 2.13 ± 0.02
C/C=C(N)\N=C/S → CC/C(N)=N\C=S: 0.51 ± 0.02
C#CNBN → C=C=[NH+][BH-]=N: 2.56 ± 0.02
C=C(F)/C(O)=C(\C)N=S → C=C(F)C(=O)/C(C)=N\S: 0.22 ± 0.09
CC1N=C(SC(F)=S)C1=C=O → CC1=NC(SC(F)=S)=C1C=O: 3.12 ± 0.03
C=C(C=S)/C(C)=N/C → C=N/C(C)=C(\C)C=S: 2.98 ± 0.03
CCOC(N)/C=C(/P)N=O → CCO/C(N)=C/C(P)=N\O: 0.99 ± 0.03
C=N/C(C)=C(/O)[SiH](C)CC → CC[SiH](C)C(=O)/C(C)=N/C: 3.50 ± 0.03
OCC1=C(O)C1=S → O=C1C(S)=C1CO: 1.17 ± 0.02
C/N=N/C(N=O)=C(/C)NC → C/N=C(C)/C(N=O)=N\NC: 0.32 ± 0.03
CC1=C=C(S)N=C(C)O1 → C=C1N=C(S)C=C(C)O1: 3.13 ± 0.03
N/C([O-])=C(\O)C[NH+]=O → N/C(O)=C(\O)CN=O: 0.77 ± 0.09
CNC([SiH3])C=C=C(N)F → CN/C([SiH3])=C/[C-]=C(\[NH3+])F: 2.36 ± 0.03
C=C/C=C(C=O)/N=C\C → C/C=C\C(=C=O)/N=C\C: 1.43 ± 0.03
C=N/C(C)=C(\Cl)C(C)=N → C=NC(=C)/C(Cl)=C(/C)N: 1.24 ± 0.03
CCC(=C/COC)/C=C/F → CCC(/C=C/OC)=C\CF: 2.78 ± 0.03
COC1(C)CN=C(C)C1=O → COC1(C)C=NC(C)=C1O: 4.40 ± 0.03